Computed reactions and their energies (gas phase, no zero-point energy; reactants and products apart; closed-shell steps only)

Reactions of CC[C@@H]1C[C@H]1OSNNC
* CC[C@@H]1C[C@H]1O.CNN=S, ΔE +6.0 ± 0.7 kcal/mol
* CCC/C=C/OSNNC, ΔE -6.6 ± 0.7 kcal/mol
* CC/C=C/COSNNC, ΔE -4.8 ± 0.7 kcal/mol

---

Reactions of COC(=O)C/C([O-])=C\C(=O)Cc1cccs1
* COC(=O)CC(=O)CC(=O)C[c-]1cc[c-][s+]1, ΔE +43.2 ± 1.1 kcal/mol

---

Reactions of C[C@@H]1[C@@]2(Br)[C@@H](Cl)CN[C@@]12O
* Br.C/C=C1\C(=O)NCC1Cl, ΔE -18.5 ± 0.7 kcal/mol
* C[C@H]1C(=O)[C@]1(Br)[C@@H](Cl)CN, ΔE +18.2 ± 0.7 kcal/mol
* C[C@H]1C(=O)NC[C@H](Cl)[C@@H]1Br, ΔE -38.1 ± 0.7 kcal/mol

---

Reactions of CN/C(C#CN)=C/CCN
* CNC(=C=CN)/C=C/CN, ΔE -1.3 ± 0.7 kcal/mol
* CN/C(C=C=N)=C/CCN, ΔE -11.7 ± 0.7 kcal/mol

---

Reactions of N#CO[C@@]12OCC[C@@H]1CS2
* C1CC2=C(O1)SC2.N=C=O, ΔE +14.0 ± 0.7 kcal/mol
* N#CSCC1CCOC1=O, ΔE -34.6 ± 0.7 kcal/mol
* O=C=NCC1CCOC1=S, ΔE -32.6 ± 0.7 kcal/mol
* C=CCCOC(=S)OC#N, ΔE +12.9 ± 0.7 kcal/mol

---

Reactions of C[C@@]12CC[C@@H]1N2.O/N=C1\CCO1
* CCO/C(=N/O)N1[C@H]2CC[C@]21C, ΔE -29.1 ± 0.8 kcal/mol
* C[C@@]12CC[C@@H]1N2/C(CCO)=N/O, ΔE -30.5 ± 0.8 kcal/mol
* C[C@@]12CC[C@@H]1N2CCO/C=N/O, ΔE -15.0 ± 0.8 kcal/mol

---

Reactions of C1NSS1
* C=[NH+]S[S-], ΔE -2.7 ± 0.3 kcal/mol
* S=[NH+]C[S-], ΔE +18.5 ± 2.0 kcal/mol

---

Reactions of CN(C)N(C#CCO)SCF
* CN(C)N=C=CCO.FC=S, ΔE -8.0 ± 0.8 kcal/mol
* C=NC.OCC=C=NSCF, ΔE -18.8 ± 0.8 kcal/mol
* CN(C)CF.OCC#CN=S, ΔE +7.4 ± 2.1 kcal/mol
* C#CN(SCF)N(C)C.C=O, ΔE +20.6 ± 0.8 kcal/mol